Lowest calculated barriers found (electronic energies, gas phase; products apart)

{"reactant": "C/N=C1\\C=CSC1NN", "reactions_ev": [{"product": "C/N=C(\\C=C/S)/C=N/N", "barrier": 1.39, "reaction_energy": 0.38, "error": 0.03}, {"product": "C/N=C(/C=N/N)CC=S", "barrier": 1.84, "reaction_energy": 0.37, "error": 0.03}, {"product": "CNc1ccsc1NN", "barrier": 2.11, "reaction_energy": -0.33, "error": 0.03}, {"product": "C/N=C1\\C[C@@H]2NN[C@H]1S2", "barrier": 2.58, "reaction_energy": -0.02, "error": 0.03}, {"product": "C=NC1=CCSC1NN", "barrier": 3.51, "reaction_energy": 0.24, "error": 0.03, "type": "[1,5] hydrogen shift"}]}

{"reactant": "CC(C)OC(=O)CCl", "reactions_ev": [{"product": "C=CC.O=C(O)CCl", "barrier": 2.16, "reaction_energy": 0.85, "error": 0.02, "type": "loss of propene"}, {"product": "CC(C)O/C(O)=C\\Cl", "barrier": 3.02, "reaction_energy": 1.16, "error": 0.02, "type": "[1,3] hydrogen shift"}, {"product": "CC(=O)CCl.CC=O", "barrier": 4.0, "reaction_energy": 1.07, "error": 0.02, "type": "loss of acetaldehyde"}]}

{"reactant": "CSC(C)(F)[SiH3]", "reactions_ev": [{"product": "CSC(C)[SiH2]F", "barrier": 0.9, "reaction_energy": -2.32, "error": 0.02}, {"product": "CSC(C)=[SiH2].F", "barrier": 2.56, "reaction_energy": 1.13, "error": 0.02, "type": "loss of hydrogen fluoride"}, {"product": "CS[SiH2]C(C)F", "barrier": 2.6, "reaction_energy": -0.94, "error": 0.02}, {"product": "C=C(F)[SiH3].CS", "barrier": 2.99, "reaction_energy": 1.0, "error": 0.09, "type": "loss of methanethiol"}]}